Calculated reactions, lowest barriers found (electronic energies, gas phase; products apart; ±0.6 kcal/mol)

# C=NC(C)(S)CCN(C)O

| product | reaction energy (kcal/mol) | barrier (kcal/mol) |
|---|---|---|
| C=[NH+]C(C)([S-])CCN(C)O | 15.4 | 33.7 |
| C=NC(=C)CCN(C)O.S | 17.6 | 49.8 |
| C=NC(C)(S)C/C=N/C.O | -25.4 | 60.4 |
| C=N.CC(=S)CCN(C)O | 17.2 | 72.6 |
| C=NC(C)=S.CCN(C)O | 13.5 | 76.4 |

# FC(=C=S)OC1=CCN1

| product | reaction energy (kcal/mol) | barrier (kcal/mol) |
|---|---|---|
| O=C1NCC1SC#CF | -21.0 | 12.5 |
| C=CC(=N)OC(F)=C=S | -26.4 | 28.1 |
| F[C@@H]1[C]S[C@H]2CN=C2O1 | 0.4 | 53.8 |

# CC(O)(CO)C(=O)S

| product | reaction energy (kcal/mol) | barrier (kcal/mol) |
|---|---|---|
| CC(O)(CO)C(O)=S | 1.9 | 32.5 |
| C/C(O)=C(/O)S.C=O | 35.9 | 43.8 |
| CC(=O)CO.S.[C-]#[O+] | 19.1 | 51.6 |
| CC1(O)COC1=O.S | 18.8 | 57.0 |
| C=C(CO)C(=O)S.O | 16.8 | 71.8 |
| CC(O)CO.O=C=S | -3.5 | 74.7 |
| C/C(=C/O)C(=O)S.O | 3.2 | 78.3 |
| C=O.CC(O)C(=O)S | 23.5 | 92.1 |

# CCO/C(=C(\C)O)C(F)CC

| product | reaction energy (kcal/mol) | barrier (kcal/mol) |
|---|---|---|
| C=C.CC[C@@H](F)C(=O)[C@H](C)O | 8.2 | 46.1 |